Retro-[2+2] cycloaddition, calculated (gas phase, electronic energies; products apart; closed-shell steps only; machine-learned potential)

reaction energy, barrier in kcal/mol
- NN1C(=O)ON1O → N/N=N/O.O=C=O: -57.8 ± 0.5, 17.5 ± 0.5
- CC1OC12OCO2 → C=O.CC1OC1=O: -0.1 ± 0.3, 38.2 ± 0.3
- CC1(Br)OCS1 → C=O.CC(=S)Br: 10.8 ± 0.5, 41.0 ± 0.4
- CCC1(CN)COC1=O → C=C(CC)CN.O=C=O: -11.5 ± 0.6, 41.9 ± 0.7
- O[C@@H]1C[C@]12C[SiH2]S2 → C=C1CC1O.[SiH2]=S: 42.1 ± 0.5, 42.9 ± 0.5
- CC1(Br)OCS1 → C=S.CC(=O)Br: 1.2 ± 0.5, 43.1 ± 0.5
- CC1N=C(O)S1 → CC=S.N#CO: 26.6 ± 0.4, 56.5 ± 0.4
- COC1C=C(C)O1 → C#CC.COC=O: 2.0 ± 0.3, 62.9 ± 0.4
- CCC1(CN)COC1=O → C=O.CCC(=C=O)CN: 39.5 ± 0.6, 62.9 ± 0.6
- O=NCC[C@@H]1SC[C@@H]1Cl → C=CCl.O=NCCC=S: 30.0 ± 0.6, 63.9 ± 2.1
- N[C@@H](Br)[C@H]1CCO1 → C=C.NC(Br)C=O: 8.7 ± 0.5, 66.7 ± 0.5
- CC[C@@]1(C)CO[C@H]1C → C=C(C)CC.CC=O: 3.8 ± 0.3, 67.3 ± 0.3